[3,3] sigmatropic shift: 6 computed examples (electronic energies, gas phase; closed-shell steps only; machine-learned potential, ±0.6 kcal/mol)

(barrier, reaction energy; kcal/mol)
C#CCSC(=C)CC | C=C=CCC(=S)CC | 24.9 | -6.6
C#C/C(=C\C=O)O/C=N/C=N | N=CN(C=O)C=C=C=CC=O | 36.0 | -16.6
C=C[C@H](F)[C@H](C)C(=O)O | C/C=C(/O)OC/C=C/F | 57.0 | 38.5
C=C1OC=CC(C)(OC)C1=C | C=C=C1C[C@H](C=O)[C@]1(C)OC | 73.4 | 22.4
C/C=C\C(C#N)O/C=C/C=O | C/C=C\C=C=NC(C=O)C=O | 37.1 | 11.6
C=CC(=C)C(N=C)[SiH2]S | C=C=CCC/N=C/[SiH2]S | 42.4 | 14.3